Calculated reaction energies (gas phase, no zero-point energy; reactants and products apart; closed-shell steps only)

reaction, reaction energy (kcal/mol)
CC(=O)/C=C(\[O-])CC(N)=O -> CC(=O)CC(=O)CC(=N)[O-] | +17.0 ± 0.7
CC(=O)/C=C(\[O-])CC(N)=O -> CC(=O)/C=C(\[O-])CC(=N)O | +15.6 ± 0.7
CC(=O)/C=C(\[O-])CC(N)=O -> C=C([O-])C(C(C)=O)C(N)=O | +16.3 ± 0.7
CC(=O)/C=C(\[O-])CC(N)=O -> C=C([O-])CC(=O)CC(N)=O | +13.7 ± 0.7
C[C@H](O)C[C@@H](O)N(C)N -> C=[N+]([NH-])[C@H](O)C[C@H](C)O.[H][H] | +47.1 ± 0.6
C[C@H](O)C[C@@H](O)N(C)N -> C/C=C\C(O)N(C)N.O | +18.9 ± 0.6
C[C@H](O)C[C@@H](O)N(C)N -> CC(O)CC=O.CNN | +18.3 ± 0.6
C[C@H](O)C[C@@H](O)N(C)N -> CC(C)O.CN(N)C=O | +3.0 ± 0.6
C[C@H](O)C[C@@H](O)N(C)N -> CC(O)N(C)N.CC=O | +17.4 ± 0.6
C/C(=C/S)CS.S=C1SC12CO2 -> C/C(=C/[SH+]C(=S)C1([S-])CO1)CS | +11.1 ± 0.8
C/C(=C/S)CS.S=C1SC12CO2 -> C[C@](C=S)(CS)S[C@H]1S[C@@]12CO2 | -20.7 ± 0.8
C/C=N/C.NC12O[S+]1[C-]2Cl -> CN[C@H](C)[C@]1(Cl)SOC1=N | -24.5 ± 0.7
C=C(C)C1=NC1.N/C=C(/F)NO -> CC(C)(C1=NC1)C(N)/C(F)=N\O | -34.2 ± 0.8
C=C(C)C1=NC1.N/C=C(/F)NO -> C[C@H](C[C@H](N)/C(F)=N/O)C1=NC1 | -35.6 ± 0.8
C=C(C)C1=NC1.N/C=C(/F)NO -> C/C(CC(N)/C(F)=[NH+]/O)=C1/C[N-]1 | +27.8 ± 2.2
C/C=C(/[C@@H](C)OCO)[C@H](C)O -> C/C=C(/[C@@H](C)O)[C@H](C)O.C=O | +17.9 ± 0.4
C/C=C(/[C@@H](C)OCO)[C@H](C)O -> C[C@H]1OCO[C@H](C)C1[C@H](C)O | -9.7 ± 0.5
C/C=C(/[C@@H](C)OCO)[C@H](C)O -> CC[C@@]1([C@@H](C)OCO)O[C@H]1C | +8.6 ± 0.5
C/C=C(/[C@@H](C)OCO)[C@H](C)O -> C/C=C/C(C)OCO.CC=O | +12.6 ± 0.4
C/C=C(/[C@@H](C)OCO)[C@H](C)O -> CC[C@]1([C@@H](C)OCO)C[C@@H]1O | +10.6 ± 0.5